Calculated reactions (gas phase, no zero-point energy)

CC(=N)[CH2:4][CH:3](C)[O:2]C(C)=[CH2:1] → CC(=N)/[CH:4]=[CH:3]\C.CC([CH3:1])=[O:2] (loss of acetone): broken O2–C3, C4–H5; formed C1–H5; barrier 48.0 ± 0.7 kcal/mol

CC(=N)C[CH:3]([O:2]C(C)=[CH2:1])[CH3:4] → CC(=N)C[CH:3]=[CH2:4].CC([CH3:1])=[O:2] (loss of acetone): broken O2–C3, C4–H5; formed C1–H5; barrier 50.0 ± 0.7 kcal/mol

CC(=N)C[CH:2](C)OC(C)=[CH2:1] → CC(=N)C[C-:2](C)[O+]=C(C)[CH3:1] ([1,4] hydrogen shift): broken C2–H3; formed C1–H3; barrier 63.4 ± 0.7 kcal/mol

CC(C[C:3](C)=[NH:4])OC(=[CH2:1])[CH3:2] → C[C@H]1C[C@H:3](C)[NH:4][CH2:1]C(=[CH2:2])O1 (rearrangement): broken C2–H5; formed C1–N4, C3–H5; barrier 64.1 ± 0.7 kcal/mol

C=C(C)OC(C)[CH2:1][C:2](C)=[NH:3] → C=C(C)OC(C)[CH3:1].C[C:2]#[N:3] (fragmentation): broken C1–C2, N3–H4; formed C1–H4; barrier 104.9 ± 0.8 kcal/mol

CC/C=[CH:1]/[C:2](C)([OH:3])[O:4][F:5] → CC/C=[CH:1]/[O:4][C:2](C)=[O:3].[FH:5] (loss of hydrogen fluoride): broken C1–C2, O3–H6, O4–F5; formed C1–O4, F5–H6; barrier 25.4 ± 0.8 kcal/mol

CC/C=[CH:1]/[C:2](C)(O)[O:3][F:4] → CC/C=[CH:1]/[F:4].C[C:2](O)=[O:3] (loss of acetic acid): broken C1–C2, O3–F4; formed C1–F4; barrier 41.0 ± 2.2 kcal/mol

CC/C=C/[C:1](C)([OH:2])[O:3]F → CC/C=C/[C:1](C)=[O:2].F[OH:3] (fragmentation): broken C1–O3, O2–H4; formed O3–H4; barrier 43.8 ± 0.6 kcal/mol

CC/C=[CH:1]/[C:2](C)(O)[O:3]F → CCC=[C:1]=[C:2](C)O.F[OH:3] (fragmentation): broken C1–H4, C2–O3; formed O3–H4; barrier 66.0 ± 0.6 kcal/mol